Computed reactions, easiest found (gas phase, no zero-point energy; reactants and products apart; machine-learned potential)

reaction, barrier, reaction energy (kcal/mol)
CC(C)(N)N=S.CP1CC=CC1>>CC(C)=NS[C@@H]1CP(C)C[C@@H]1N  27.6 ± 2.2  -38.6 ± 2.2
CC(C)(N)N=S.CP1CC=CC1>>CC(C)(N)N1CP2CCC(C2)S1  61.2 ± 2.2  -35.6 ± 2.2
CN1N[C@@H]2S[C@@H]2C1=C=O>>CN1C(=O)/C1=C/SC=N  42.2 ± 0.7  -2.0 ± 0.7
CN1N[C@@H]2S[C@@H]2C1=C=O>>CN1NCC(=S)C1=C=O  44.0 ± 0.7  -9.9 ± 0.6
CN1N[C@@H]2S[C@@H]2C1=C=O>>CN1NC=C(S)C1=C=O  45.0 ± 0.6  -0.6 ± 0.6
CN1N[C@@H]2S[C@@H]2C1=C=O>>CN1N=CC(S)C1=C=O  52.5 ± 0.6  -10.0 ± 0.6
CN1N[C@@H]2S[C@@H]2C1=C=O>>CN1N=CSC=C1C=O  63.8 ± 0.7  -18.6 ± 0.6
CN1N[C@@H]2S[C@@H]2C1=C=O>>C[N+]1=N[C@@H]2S[C@@H]2/C1=C\[O-]  65.7 ± 0.7  -17.0 ± 0.6
C[C@@H]1C=N[C@H](C)[C@]1(O)Cl>>C[C@@H]1C=N[C@H](C)C1=O.Cl  34.1 ± 0.6  +6.5 ± 0.6
C[C@@H]1C=N[C@H](C)[C@]1(O)Cl>>CC1=C(Cl)C(C)C=N1.O  74.9 ± 0.6  +10.7 ± 0.6
C[C@@H]1C=N[C@H](C)[C@]1(O)Cl>>C[C@@H]1C=[NH+][C@H](C)[C@]1([O-])Cl  76.3 ± 0.6  +33.0 ± 0.6
C[C@@H]1C=N[C@H](C)[C@]1(O)Cl>>CC/N=C\C(C)C(=O)Cl  84.2 ± 0.6  +7.1 ± 0.6
CCOC#C[C@@H](C=N)[C@@H](C)N>>C=C.C[C@@H](N)[C@H](C=N)C=C=O  36.7 ± 0.8  -10.3 ± 0.8
CCOC#C[C@@H](C=N)[C@@H](C)N>>C#N.CCOC=C=CC(C)N  41.1 ± 0.8  +3.5 ± 0.8
CCOC#C[C@@H](C=N)[C@@H](C)N>>CCOC=C=CC(C)N.[C-]#[NH+]  58.4 ± 0.8  +18.7 ± 0.8
CCOC#C[C@@H](C=N)[C@@H](C)N>>C=C.C[C@@H](N)[C@@H](C#CO)C=N  63.5 ± 0.8  +18.9 ± 0.8
CCOC#C[C@@H](C=N)[C@@H](C)N>>CC=N.CCOC#CCC=N  94.2 ± 0.8  +20.8 ± 0.8
C#C/C=C\COC>>C#CCC=C.C=O  52.0 ± 0.4  +11.8 ± 0.3
C=CC(C)C(C)(O)O>>C/C=C/C.CC(=O)O  42.3 ± 0.3  -2.0 ± 0.3
C=CC(C)C(C)(O)O>>C=CC(C)C(C)=O.O  44.6 ± 0.3  +9.3 ± 0.3
C=CC(C)C(C)(O)O>>C/C=C/C.C=C(O)O  68.1 ± 0.3  +24.9 ± 0.3
C=CC(C)C(C)(O)O>>C=CC(C)C(=C)O.O  68.4 ± 0.3  +21.2 ± 0.3
C=CC(C)C(C)(O)O>>C[C@@H]1CCO[C@]1(C)O  77.6 ± 0.3  -9.2 ± 0.3
C=CC(C)C(C)(O)O>>C=CCC.CC(=O)O  80.1 ± 0.4  +0.5 ± 0.3
C=CC(C)C(C)(O)O>>C.C=CC(C)C(=O)O  82.3 ± 0.4  -1.4 ± 0.3